Partners for C=C(C)C=C=O: lowest calculated barriers found (electronic energies, gas phase; relative to separate molecules; closed-shell steps only; machine-learned potential)

- hydroxyborane → CC(C=C=O)CBO (barrier 14.3 ± 0.6 kcal/mol, reaction energy -28.3 ± 0.6 kcal/mol)
- formic acid → C=C(C)CC(=O)OC=O (barrier 19.2 ± 0.4 kcal/mol, reaction energy -21.6 ± 0.4 kcal/mol)
- hydrogen fluoride → CC(C)=CC(=O)F (barrier 26.2 ± 0.5 kcal/mol, reaction energy -31.5 ± 0.5 kcal/mol)
- pyridine → CC1=CC(=O)[C@H]2C=NC=C[C@H]2C1 (barrier 36.8 ± 0.8 kcal/mol, reaction energy -18.6 ± 0.8 kcal/mol)
- hydrazine → CC(C)(C=C=O)NN (barrier 52.8 ± 0.6 kcal/mol, reaction energy -18.6 ± 0.6 kcal/mol)
- methylborane → C=C(C)/C=C\OBC (barrier 7.4 ± 0.6 kcal/mol, reaction energy -56.6 ± 0.6 kcal/mol)